Isomers, calculated energies in kcal/mol (electronic energies, gas phase; best shapes found; machine-learned potential, ±0.6 kcal/mol)

C/C=C(\C)C(=O)O < C=C(CC)C(=O)O < C/C=C1\CC1(O)O < CC(O)C1=C(O)C1
0, 2, 52, 68

---

C/N=C/NCC(C)O < C=NCNCC(C)O < CC1CNCN(C)O1 < C/C=C/NCN(C)O < C=NCC(C)ONC
0, 15, 34, 46, 51

---

CC(O)=C=N < CC#CNO < CC=C=[NH+][O-] < CC1=CN1O
0, 44, 50, 59

---

C/N=C(\Br)C(C)(N)[SiH2]OC < C/N=C(/Br)C(C)(N)[SiH2]OC < CON(C)[C]C(C)(N)[SiH2]Br < CON(C)[C@H](Br)[C@]1(C)[NH2+][SiH-]1 < CON(C)[C@@]1(Br)[SiH2][C@@]1(C)N
0, 10, 72, 84, 89